Isomers by computed energy, kcal/mol (electronic energies, gas phase; best shapes found)

| isomer | energy |
|---|---|
| C=C(C=O)N(Cl)C(=C)NS | 0 |
| C=C1N2OCC(C)(S2)N1Cl | 20 ± 1 |
| C=C(CO)N(Cl)C(=C)N=S | 22 ± 2 |
| C=C1CON(S)C(=C)N1Cl | 34 ± 1 |
| C=C(N(O)S)N(Cl)C1=CC1 | 80 ± 1 |

| isomer | energy |
|---|---|
| CC(=O)CCC(C)P(C)Br | 0 |
| CC(=O)CCC(Br)P(C)C | 14 ± 1 |
| C/C(O)=C\CC(Br)P(C)C | 25 ± 1 |
| C=C(O)CCC(Br)P(C)C | 26 ± 1 |
| C[C-]1CCC(Br)[P+](C)(C)O1 | 86 ± 2 |

| isomer | energy |
|---|---|
| C#CCCC(Br)CC#N | 0 |
| N=C1C=C=CCC(Br)C1 | 10 ± 1 |
| C#CCCC(Br)C=C=N | 26 ± 1 |
| C#CC[C@H]1N[C]C[C@@H]1Br | 39 ± 1 |

| isomer | energy |
|---|---|
| C=C[C@H](C[C@H]1CC(=O)O[C@H]1C)c1cccs1 | 0 |
| C=C[C@H](C[C@@H]1CCOC(=O)C1)c1cccs1 | 4 ± 1 |
| C=C[C@H](CC(=O)O)C[C@@H](C=C)c1cccs1 | 10 ± 1 |

| isomer | energy |
|---|---|
| C=C1CC[C@H](OC)C[C@H]1CO | 0 |
| C=C[C@@H](C[C@@H]1CCOC1)OC | 14 ± 1 |
| C=C[C@H](CO)C[C@H](C=C)OC | 21 ± 1 |

| isomer | energy |
|---|---|
| BrC1CCCSCC1 | 0 |
| C=CCC(Br)CCS | 16 ± 1 |
| C=CC(CBr)CCS | 17 ± 1 |